[R]C=CO with pyrrole (addition): calculated barriers against R (gas phase, no zero-point energy; relative to separate molecules; lowest routes found; from a machine-learned potential, ±3 kJ/mol)

R = aminomethyl: NC/C=C/O.c1cc[nH]c1 → NC[C@H](C=O)[C@H]1CC=CN1

barrier relative to R = H, reaction energy (kJ/mol)
acetyl: -51, -13
trifluoromethyl: -26, -19
fluoromethyl: -7, -29
aminomethyl: -3, -31
H: 0, -31
(R = H: 153 kJ/mol)